Calculated relative energies of isomers, kcal/mol (gas phase, electronic energies; best shapes found; ±0.6 kcal/mol)

C=C(C)C([SiH2]S)C(C)=C=O < C=C=C(O)C([SiH2]S)C(=C)C < C/C(=C/[SiH2]S)CCC#CO
0.0, 19.4, 28.3

---

COC(=O)CNC(C)=N < COC1CN=C(N)CO1 < COC1CNC(=N)CO1 < COCC(=N)NCC=O < COC1CNC(N)=CO1 < COC(CN)OCC#N < COC(C=N)OCC=N < COC1C[NH2+]C([NH-])=CO1 < CO[C-]1C[NH2+]C(=N)CO1
0.0, 19.5, 21.8, 26.1, 29.2, 31.6, 47.8, 72.1, 104.0

---

CS(=O)CBS < C[S+](O)/C=[BH-]\S < [CH2-][S+](O)CBS < C[S+](O)CB[S-]
0.0, 14.5, 29.7, 30.6

---

CN/C(=C\C=N)CF < C/N=C(/C=C/N)CF < C/N=C(\CF)CC=N < CN1/C(=C/F)CC1N
0.0, 6.5, 8.1, 17.9

---

CC(=O)NC/C=N\O < CC(=O)NC/C=[NH+]/[O-] < CC(=O)NCCN=O < C/C(O)=N\CCN=O < CC1=NCCN(O)O1 < C=C(O)NCCN=O
0.0, 10.2, 14.0, 28.4, 40.3, 41.9

---

BrCC#CC1=CCS1 < C=C=C=C1SCC1Br < C#CC#CC(Br)CS
0.0, 4.0, 12.3

---

C=C(SCF)C(=O)F < O=C=C(CF)SCF < CC(/[S+]=C/F)=C(/[O-])F < C=C1SC1(F)OCF < OC1(F)C=C1SCF < C=[S+]C(=C)C([O-])(F)F
0.0, 17.7, 30.2, 33.4, 45.2, 52.6

---

CC1=C(C)N(/C=C/Cl)[SiH2]C1 < C=C=C(C)C[SiH2]/N=C/CCl < CC1=[N+](/C=C/Cl)[SiH-]CC1C
0.0, 29.1, 30.5

---

C=C=N/C=C\O < CC1=NC1C=O < C=C=N/C=C/O < C=C1N=CC1O < C=C1N[C@@H]2O[C@H]12 < CC1=NC=C1O
0.0, 0.8, 4.2, 7.8, 23.2, 31.4

---

CCC[C@]1(C)ONCN[C@H]1C < C=N[C@@H](C)[C@](C)(CCC)ON < C=N[C@@H](C)[C@](C)(CCC)[NH2+][O-]
0.0, 10.6, 24.9